[1,4] hydrogen shift, calculated barrier and reaction energy (gas phase, electronic energies; closed-shell steps only)

(barrier, reaction energy; kJ/mol)
CCC(=C=N)NC>>CC/C([C]N)=N\C  157 ± 2  +71 ± 2
C=C(P)CC#COC>>C=C([PH-])CC=C=[O+]C  165 ± 9  +132 ± 9
C=C(PO/C=C/O)N(C)CC>>C=C([P-]/[O+]=C\CO)N(C)CC  184 ± 3  +120 ± 9
CC(=O)N(N)C=C=O>>CC(=O)[N+](=N)/C=C/[O-]  185 ± 2  +66 ± 2
CO/C=C/F>>C=[O+][CH-]CF  244 ± 2  +187 ± 1
CC(C)(C)CO/C=C\Br>>CC(C)(C)[CH-]/[O+]=C\CBr  257 ± 3  +171 ± 3
CN1CC=CC=C1F>>C=[N+]1CCC=C[C-]1F  277 ± 9  +116 ± 2
C#CCCO/C=C/S(C)=O>>C#CCCOCC=S(=C)=O  311 ± 3  +203 ± 3
C=COC>>[CH2-]/[O+]=C/C  359 ± 1  +214 ± 1
CO/C=C\Br>>[CH2-]/[O+]=C/CBr  359 ± 8  +183 ± 2